Computed reactant, transition state and product (gas phase, no zero-point energy; machine-learned potential, ±0.6 kcal/mol)

CCOCCPCC → C=C.CCPCCO (loss of ethylene)

Reactant (Å):
C -1.595 1.297 -2.653
C -1.369 0.052 -1.818
O -0.055 -0.036 -1.293
C 0.223 0.867 -0.242
C -0.534 0.582 1.052
P -0.497 -1.152 1.699
C 1.252 -1.639 1.356
C 2.228 -0.910 2.274
H -2.587 1.266 -3.104
H -1.533 2.206 -2.056
H -0.854 1.355 -3.449
H -1.482 -0.837 -2.436
H -2.109 -0.012 -1.014
H 1.295 0.778 -0.071
H 0.032 1.898 -0.555
H -1.587 0.856 0.962
H -0.129 1.234 1.830
H -1.071 -1.769 0.566
H 1.496 -1.470 0.308
H 1.309 -2.714 1.532
H 3.253 -1.229 2.087
H 1.999 -1.102 3.322
H 2.186 0.168 2.121

Transition state (Å), 69.3 kcal/mol above it:
C -1.776 1.206 -2.865
C -2.181 0.563 -1.673
O -0.454 0.168 -1.142
C 0.028 0.912 -0.038
C -0.485 0.361 1.283
P -0.193 -1.433 1.638
C 1.552 -1.645 1.068
C 2.534 -0.944 2.000
H -1.891 0.673 -3.798
H -1.857 2.283 -2.914
H -0.573 0.805 -2.202
H -2.534 -0.458 -1.682
H -2.487 1.146 -0.813
H 1.119 0.885 -0.064
H -0.274 1.964 -0.140
H -1.565 0.508 1.357
H -0.047 0.937 2.100
H -0.817 -1.937 0.475
H 1.666 -1.299 0.041
H 1.743 -2.720 1.066
H 3.564 -1.132 1.697
H 2.415 -1.292 3.026
H 2.382 0.136 1.998

Product (Å), at 14.2 kcal/mol:
C -2.724 1.264 -2.544
C -3.247 0.630 -1.495
O 0.206 0.134 -1.415
C 0.522 0.906 -0.272
C -0.157 0.421 1.002
P 0.051 -1.361 1.464
C 1.825 -1.649 1.037
C 2.757 -0.922 2.001
H -2.580 0.763 -3.490
H -2.427 2.301 -2.487
H -0.732 0.245 -1.595
H -3.549 -0.405 -1.553
H -3.399 1.134 -0.550
H 1.605 0.849 -0.166
H 0.269 1.958 -0.438
H -1.235 0.591 0.937
H 0.193 1.024 1.843
H -0.502 -1.907 0.284
H 2.022 -1.359 0.005
H 1.986 -2.726 1.106
H 3.800 -1.141 1.778
H 2.562 -1.217 3.032
H 2.628 0.159 1.938

Bond lengths, start to saddle to product (Å; atoms in order): C1–H11 1.09, 1.43, 2.43; C2–O3 1.42, 1.85, 3.49; O3–H11 2.69, 1.24, 0.96